Easiest reactions found, calculated (electronic energies, gas phase; products apart; closed-shell steps only)

reaction, barrier, reaction energy (kJ/mol)
C=CC/C(C)=C(/F)CC -> C=C1CCCC1(F)CC | 284 ± 9 | -71 ± 3
C=CC/C(C)=C(/F)CC -> CC/C(F)=C(/C)C1CC1 | 285 ± 3 | 23 ± 3
CC[C@]1(Cl)CO[C@@](C)(N)C1 -> CCC(Cl)(CO)CC(C)=N | 220 ± 3 | 33 ± 3
CC[C@]1(Cl)CO[C@@](C)(N)C1 -> C=C(N)CC(Cl)(CC)CO | 225 ± 3 | 54 ± 3
CC[C@]1(Cl)CO[C@@](C)(N)C1 -> CCC(Cl)(/C=C(/C)N)CO | 251 ± 3 | 44 ± 3
CC[C@]1(Cl)CO[C@@](C)(N)C1 -> CCC1(Cl)C=C(C)OC1.N | 295 ± 3 | 69 ± 3
CC[C@]1(Cl)CO[C@@](C)(N)C1 -> C=C1CC(Cl)(CC)CO1.N | 314 ± 3 | 86 ± 3
OC1=CNSC=C1 -> N=C/C(O)=C\C=S | 71 ± 2 | -54 ± 2
OC1=CNSC=C1 -> OC1=CCSN=C1 | 185 ± 2 | -52 ± 2
OC1=CNSC=C1 -> OC1=CN=S=CC1 | 191 ± 2 | 27 ± 2
OC1=CNSC=C1 -> O=C1C=CSNC1 | 214 ± 2 | -63 ± 2